Lowest calculated barriers found (gas phase, no zero-point energy; reactants and products apart; closed-shell steps only)

Reactions of C[Si](C)(C)C(F)CC1CC1
  C/C=C/CC(F)[Si](C)(C)C   reaction energy -31 ± 3 kJ/mol, barrier 298 ± 9 kJ/mol
  C=C(C)CC(F)[Si](C)(C)C   reaction energy -33 ± 3 kJ/mol, barrier 300 ± 9 kJ/mol
  CC/C=C/C(F)[Si](C)(C)C   reaction energy -32 ± 3 kJ/mol, barrier 318 ± 9 kJ/mol
  C.C=[Si](C)C(F)CC1CC1   reaction energy +222 ± 3 kJ/mol, barrier 394 ± 3 kJ/mol  (loss of methane)
  C[Si](C)(C)[C@@H]1C[C@H]1CCF   reaction energy -24 ± 3 kJ/mol, barrier 433 ± 9 kJ/mol
Reactions of NCC1=C(P)CC=C1
  NCC1=CCC=C1P   reaction energy +3 ± 2 kJ/mol, barrier 128 ± 2 kJ/mol  ([1,5] hydrogen shift)
  NCC1=CC=CC1P   reaction energy +4 ± 2 kJ/mol, barrier 130 ± 2 kJ/mol  ([1,5] hydrogen shift)
  NCC1=CCCC1=P   reaction energy -3 ± 2 kJ/mol, barrier 259 ± 2 kJ/mol  ([1,5] hydrogen shift)
  P[C@@H]1CC=C[C@]12CN2   reaction energy +72 ± 2 kJ/mol, barrier 321 ± 2 kJ/mol
Reactions of CBC(C)/C(=C\C)NC
  C/[BH-]=C(C)/C(=C\C)[NH2+]C   reaction energy +111 ± 3 kJ/mol, barrier 205 ± 3 kJ/mol  ([1,3] hydrogen shift)
  CBC(C)/C(CC)=N\C   reaction energy -19 ± 3 kJ/mol, barrier 251 ± 3 kJ/mol  ([1,3] hydrogen shift)
  C.C=C/C(=C\BC)NC   reaction energy +26 ± 3 kJ/mol, barrier 288 ± 3 kJ/mol  (loss of methane)
  CBC(C)/C(=[C-]\C)[NH2+]C   reaction energy +271 ± 3 kJ/mol, barrier 293 ± 3 kJ/mol  ([1,3] hydrogen shift)
Reactions of F[C@@]12N[C@@H]1[C@@H]2Br.O=NC1(S)C=N1
  O=N[C@@]1(S)N[C@H]1N1[C@@H]2[C@H](Br)[C@@]21F   reaction energy -134 ± 4 kJ/mol, barrier 95 ± 4 kJ/mol  (addition)
Reactions of NSCC1=C=CC=CC1
  C=C/C=C\C#CCSN   reaction energy -48 ± 3 kJ/mol, barrier 120 ± 3 kJ/mol  (ring opening)
  NSCc1ccccc1   reaction energy -311 ± 3 kJ/mol, barrier 153 ± 3 kJ/mol  ([1,5] hydrogen shift)
Reactions of C=CCCC(=O)O/N=C\C(=O)O
  C=CCCC(=O)O/C(O)=C\N=O   reaction energy +115 ± 4 kJ/mol, barrier 150 ± 4 kJ/mol  ([1,5] shift of a group)
  C=CCCC(=O)ON=C.O=C=O   reaction energy -45 ± 4 kJ/mol, barrier 296 ± 4 kJ/mol  (loss of carbon dioxide)
Reactions of C=NOC(=O)CNC(C)=O
  C#N.CC(=O)NCC(=O)O   reaction energy -137 ± 3 kJ/mol, barrier 150 ± 3 kJ/mol  (loss of hydrogen cyanide)
  C=NOC1(O)CN=C(C)O1   reaction energy +48 ± 3 kJ/mol, barrier 203 ± 3 kJ/mol
  CC1(CN=O)NCC(=O)O1   reaction energy +87 ± 3 kJ/mol, barrier 256 ± 3 kJ/mol
  CC(=O)NCC(=O)CN=O   reaction energy +88 ± 3 kJ/mol, barrier 281 ± 3 kJ/mol  ([1,3] shift of a group)
  C=NOC(=O)CNC(=C)O   reaction energy +111 ± 3 kJ/mol, barrier 294 ± 3 kJ/mol  ([1,3] hydrogen shift)
  C.C=NOC(=O)CN=C=O   reaction energy +74 ± 3 kJ/mol, barrier 372 ± 3 kJ/mol  (loss of methane)
Reactions of CC(=O)O/N=C/O
  CC(=O)ONC=O   reaction energy -19 ± 2 kJ/mol, barrier 172 ± 2 kJ/mol  ([1,3] hydrogen shift)
  CC(=O)O.N#CO   reaction energy -85 ± 2 kJ/mol, barrier 203 ± 2 kJ/mol  (loss of acetic acid)